Addition, calculated reaction energy (gas phase, no zero-point energy; relative to separate molecules; closed-shell steps only; from a machine-learned potential)

(reaction energy; kcal/mol)
O=CCBr.O=CO → O=COC(O)CBr: -12.0 ± 0.5
B.BrCOc1ccccc1 → BC1C=C(OCBr)C=CC1: +3.3 ± 0.7
CN(C)CBr.O=[O+][O-] → CN(CBr)COOO: -44.6 ± 0.9
NC1=CCNO1.OC=C1CC1 → NC1(OC=C2CC2)CCNO1: -20.2 ± 0.8
C#[N+][O-].NCCBr → O/N=C\NCCBr: -33.2 ± 0.5
C=COC.O=C(O)CBr → COC(C)OC(=O)CBr: -20.6 ± 0.6
BrCC1CC1.O=[O+][O-] → OOOC(Br)C1CC1: -45.7 ± 0.6
C=P.SCBr → PCSCBr: -25.3 ± 0.3
Br.Cc1ccc(CBr)cc1 → C[C@]1(Br)C=C[C@H](CBr)C=C1: +13.6 ± 0.8
CC#CCBr.O=COO → CC(=C=CBr)C(O)OO: -2.1 ± 0.6
Br.C#CCCBr → C=C(Br)CCBr: -32.4 ± 0.5
CC(=O)OCBr.S → CC(O)(S)OCBr: +5.3 ± 0.5
C=[N+](C)[O-].NCCBr → CN(O)CC(Br)CN: -22.1 ± 0.6
Br.BrCOc1ccccc1 → BrCO[C@H]1C=C[C@H](Br)C=C1: +16.1 ± 0.8
CC#CCBr.CCO → C/C=C(\CBr)OCC: -31.9 ± 0.6
CCC(Cl)=C=O.CC[C@@H]1C[C@H]1Br → CC[C@@](Cl)(C=O)[C@@H](C)[C@@H]1C[C@H]1Br: -28.9 ± 0.8
C1=CCC=C1.ClCCBr → ClC[C@@H](Br)[C@@H]1C=CCC1: -21.1 ± 0.6
BrCCc1ccccc1.C#N → N#CC1(CCBr)C=CCC=C1: +8.8 ± 0.8
C=CC=C.CC(=O)OCBr → C=C[C@@H](C)[C@H](Br)OC(C)=O: -24.1 ± 0.7
BO.BrCc1cccs1 → BO[C@@H]1C=CS[C@H]1CBr: +5.3 ± 0.6
FC=C=CS.NCOC(=O)F → NCO[C@@](O)(F)[C@@H](S)C#CF: +15.5 ± 0.8
C#N.CC(=O)CCBr → C=NOC(=C)CCBr: +39.4 ± 0.6
C#N.COCBr → N=CCOCBr: -7.7 ± 0.4
C1=CCC=C1.CC(C)CBr → CC(C)(CBr)C1CC=CC1: -19.2 ± 0.7
C=CC(=C)OC.FC(F)CBr → C=C(CCC(F)(F)CBr)OC: -26.6 ± 0.8